Calculated reactions, lowest barriers found (electronic energies, gas phase; products apart)

Reactions of CC(=O)C(=O)CN
  CC(=O)C(O)C=N   activation energy 167 ± 2 kJ/mol, ΔE = 14 ± 2 kJ/mol
  C/C(O)=C(\[O-])C=[NH2+]   activation energy 209 ± 2 kJ/mol, ΔE = 104 ± 2 kJ/mol
  C=N.CC(O)=C=O   activation energy 252 ± 2 kJ/mol, ΔE = 206 ± 2 kJ/mol
  C=C(O)C(=O)CN   activation energy 298 ± 2 kJ/mol, ΔE = 29 ± 2 kJ/mol
  CC(=O)/C(O)=C/N   activation energy 338 ± 2 kJ/mol, ΔE = -26 ± 2 kJ/mol
Reactions of CP(C)CC(=O)C(=O)CC1CC1
  C=C(O)C(=O)CC1CC1.C=PC   activation energy 204 ± 4 kJ/mol, ΔE = 144 ± 4 kJ/mol
  C1=CC1.C=C(O)C(=O)CP(C)C   activation energy 307 ± 4 kJ/mol, ΔE = 232 ± 4 kJ/mol
  CC/C=C/C(=O)C(=O)CP(C)C   activation energy 322 ± 9 kJ/mol, ΔE = -40 ± 4 kJ/mol
  CP(C)C/C(O)=C1\C[C@@H]2C[C@@H]2O1   activation energy 364 ± 9 kJ/mol, ΔE = 45 ± 4 kJ/mol
  CP(C)CC(=O)CC1CC1.[C-]#[O+]   activation energy 380 ± 9 kJ/mol, ΔE = 6 ± 4 kJ/mol
Reactions of C=CCCC(=O)C(=O)CC(F)F
  C=CCOC(=C)C(=O)CC(F)F   activation energy 224 ± 4 kJ/mol, ΔE = 72 ± 4 kJ/mol
  O=C(CC(F)F)C1(O)CC=CC1   activation energy 255 ± 4 kJ/mol, ΔE = -47 ± 4 kJ/mol
  C=CCCC(=O)/C(O)=C\C(F)F   activation energy 300 ± 4 kJ/mol, ΔE = 32 ± 4 kJ/mol
  C=CC/C=C(\O)C(=O)CC(F)F   activation energy 318 ± 4 kJ/mol, ΔE = 7 ± 4 kJ/mol
Reactions of O=C(CCO)C(=O)COC(F)(F)F
  O=C1CCOC1(O)COC(F)(F)F   activation energy 168 ± 4 kJ/mol, ΔE = -33 ± 4 kJ/mol
  O=C(CCO)/C(O)=C\OC(F)(F)F   activation energy 316 ± 4 kJ/mol, ΔE = 12 ± 4 kJ/mol
  COC(F)(F)F.O=C1CCOC1=O   activation energy 324 ± 4 kJ/mol, ΔE = 2 ± 4 kJ/mol
  O=CCCOC(=O)COC(F)(F)F   activation energy 337 ± 4 kJ/mol, ΔE = -36 ± 4 kJ/mol
  C=O.CC(=O)C(=O)COC(F)(F)F   activation energy 391 ± 4 kJ/mol, ΔE = 80 ± 4 kJ/mol